Addition, calculated (gas phase, electronic energies; relative to separate molecules; closed-shell steps only; from a machine-learned potential, ±0.8 kcal/mol)

reaction energy in kcal/mol
C=C(N)NCCl.C=C1NC1C#N | C=C1NC1C(=N)CC(=N)NCCl | -20.9
C1=NOCC1.N/C(F)=C(\N)S | N=C(S)[C@@](N)(F)[C@@H]1CCON1 | -21.3
C=C(N)NCCl.C=C1NC1C#N | C=C1NC1C(=N)C/C(N)=N\CCl | -22.3
C=CC1=COO1.CC(Cl)=C(N)N | C=C[C@@H]1OO[C@H]1[C@@](C)(Cl)C(=N)N | -32.7
CCC(=N)S.COC=C1CC1 | CCC(=S)NC1(COC)CC1 | -40.5
CC(=O)C(O)Cl.O=C/C(Cl)=N\O | C[C@@](O)(O/N=C(/Cl)C=O)[C@H](O)Cl | -10.2
C#C/C(O)=N\O.CC(O)C#N | C#C[C@@](O)(N=O)C(=N)[C@@H](C)O | 9.0
C#CC(=N)Cl.CC(C#N)CS | CC(C#N)CSC=C=C(N)Cl | -23.5
C=CC(O)PO.CC(N)/C=C\O | C/C(N)=C\[C@@H](O)[C@H](C)[C@@H](O)PO | -22.6
C#CCC#N.C=CNN1C=C1 | C#CC=C=NCCNN1C=C1 | 3.9
CC1=NOSC1.C[C@@H]1S[C@@H]1O | C[C@@H]1S[C@@H]1O[C@]1(C)CSON1 | -6.8
C=CSC(=O)Br.CC1=C(S)CC1 | C=CS[C@@H](Br)O[C@]1(C)CC=C1S | 6.6
C#C/C(O)=N\O.CC(O)C#N | C=C(OC(C)C#N)/C(O)=N\O | -31.6
CC(=O)C12O[S+]1[C-]2O.S=C1CSNO1 | C[C@@H](OSC1=CSNO1)[C@@]12O[S+]1[C-]2O | 17.5
C/C=C(\Cl)CO.C[BH-](Cl)C(N)=[NH2+] | CCC(Cl)(CO)NC(=[NH2+])[BH-](C)Cl | -21.2
CC(F)SC#N.O=C1CNC1F | C[C@@H](F)SC(=N)N1CC(=O)[C@H]1F | -17.7